Calculated relative energies of isomers, kcal/mol (electronic energies, gas phase; best shapes found; from a machine-learned potential, ±0.5 kcal/mol)

isomer,energy
CCC(=N)NC,0
CC/C(N)=N/C,0
C/C=C(\N)NC,10
C/C=C(\[NH-])[NH2+]C,49
C/C=C(\[NH3+])[N-]C,54

isomer,energy
CC(C)OC(=C=CCl)/C=C/N,0
CC(C)O/C(C#CCl)=C/CN,16
CC(C)O/C(C#CCl)=[C-]/C[NH3+],77

isomer,energy
C/C=C(CC)\C(F)=N\O,0
C/C=C(CC)\C(F)=N/O,2
C/C=C(CC)/C(F)=N\O,2
C=C(CC)/C(F)=N\OC,13
CCC(CC)=C(F)N=O,16

isomer,energy
CC(=O)C/N=C(\N)CCl,0
C/C(O)=C/NC(=N)CCl,6
C=C(O)C/N=C(\N)CCl,11

isomer,energy
C=C1C=N[SiH2]C1,0
C=C1[C]N[SiH2]C1,33
C1[SiH2]NC2=C1C2,52
C=C1C=C1N[SiH3],54
N=C1C=C1C[SiH3],61
C1[SiH]=[NH+][C-]2CC12,64

isomer,energy
NC(=O)COC(=O)OCCCO,0
N=C(O)COC(=O)OCCCO,11
N/C(O)=C\OC(=O)OCCCO,26
[NH3+]/C([O-])=C\OC(=O)OCCCO,44

isomer,energy
CC1OCC(=O)C=C1O,0
C[C@H]1O[C@@H](C=O)C=C1O,12
C[C@H]1O[C@@H]2O[C@H]2C=C1O,86

isomer,energy
COC(=O)OCC(C)=O,0
COC(=O)O/C=C(/C)O,8
C=C(O)COC(=O)OC,9
COC(=O)O/C=C(\C)O,12
COC1(O)OC=C(C)O1,22
C=C1COC(O)(OC)O1,22

isomer,energy
CCCOC(=O)OCCC#N,0
CCCOC(=O)OCC=C=N,26
CCCOC1(O)N=C=CCO1,69

isomer,energy
C[C@H]1N[C@@H](Cl)CS1,0
C/C=N/C(Cl)CS,12
C=CNC(Cl)CS,15
C[C@H]1[NH2+][C@@H](Cl)[CH-]S1,68